Isomers, calculated energies in kcal/mol (gas phase, no zero-point energy; best shapes found; from a machine-learned potential, ±0.7 kcal/mol)

| isomer | energy |
|---|---|
| NC1(N)CCC=NC1 | 0.0 |
| N[C@@]12CC[C@@H](NC1)N2 | 1.4 |
| [C-]#[N+]CC(N)(N)CC | 15.9 |
| C=NC1CCC1(N)N | 24.0 |

---

| isomer | energy |
|---|---|
| C[C@@H]1[C@@H](CN)C[C@](C)(O)[C@@H]1S | 0.0 |
| CC(=O)[C@H](S)[C@H](C)[C@H](C)CN | 6.4 |
| CC(=O)C[C@H](CN)[C@@H](C)CS | 7.9 |
| CC[C@@H](CN)C[C@](C)(O)C=S | 15.6 |
| C=C(O)C[C@H](CN)[C@@H](C)CS | 18.7 |
| C=C(O)[C@H](S)[C@H](C)[C@H](C)CN | 19.7 |
| C[C@H](O)C[C@H](CN)[C@@H](C)C=S | 21.4 |

---

| isomer | energy |
|---|---|
| C=C1CC(C)=NC(C)=C1S | 0.0 |
| C=C1CC(=C)C(S)=C(C)N1 | 2.8 |
| C=C1CC(C)=C([S-])C(C)=[NH+]1 | 16.9 |

---

| isomer | energy |
|---|---|
| C[Si]1(C)SCB(N)C1F | 0.0 |
| C[Si](C)(F)C(=[NH2+])[BH-]1CS1 | 9.8 |
| C[Si]1(C)SCBNC1F | 11.3 |
| C[B-]12[NH2+]C1(F)[Si](C)(C)S2 | 26.5 |
| C[Si]1(C)SC[BH-]2[NH2+]C21F | 36.5 |
| CS[Si](C)(C)C1(F)BN1 | 53.1 |